Calculated reactions, lowest barriers found (gas phase, electronic energies; products apart; ±4 kJ/mol)

Reactions of COC(O)(CP(C)C)OC(F)(F)F
→ COC(=O)CP(C)C.OC(F)(F)F: barrier 91 kJ/mol, ΔE = -29 kJ/mol
→ CO.CP(C)CC(=O)OC(F)(F)F: barrier 197 kJ/mol, ΔE = 21 kJ/mol
→ COC(F)(F)F.CP(C)CC(=O)O: barrier 292 kJ/mol, ΔE = -28 kJ/mol
→ CO/C(=C/P(C)C)OC(F)(F)F.O: barrier 309 kJ/mol, ΔE = 96 kJ/mol
→ CO.CP(C)/C=C(\O)OC(F)(F)F: barrier 311 kJ/mol, ΔE = 100 kJ/mol